Lowest calculated barriers found (electronic energies, gas phase; reactants and products apart; closed-shell steps only; machine-learned potential)

C=CSN.N=C1CCN1N
1. N=C1CCN1NCCSN; ΔE = -20.4 ± 0.7 kcal/mol, barrier 49.2 ± 0.7 kcal/mol
2. CC(NC1=CCN1N)SN; ΔE = -2.1 ± 0.7 kcal/mol, barrier 50.4 ± 0.8 kcal/mol

* * *

C=CC(N)C(=C)C#CCC
1. C=C(C#CCC)C1(N)CC1; ΔE = 2.5 ± 0.7 kcal/mol, barrier 63.4 ± 0.7 kcal/mol
2. CCC1=C=C2CC[C@@H]1[C@@H]2N; ΔE = 37.1 ± 0.7 kcal/mol, barrier 71.1 ± 2.1 kcal/mol
3. C=CC1N/C(=C\CC)C1=C; ΔE = -4.5 ± 0.7 kcal/mol, barrier 71.3 ± 2.1 kcal/mol
4. CCC1=C=C2CC[C@@H]1[C@H]2N; ΔE = 40.9 ± 0.7 kcal/mol, barrier 73.0 ± 2.1 kcal/mol

* * *

CN(S)CC(O)OS
1. CN(S)CC=O.OS; ΔE = 13.4 ± 0.6 kcal/mol, barrier 48.7 ± 0.6 kcal/mol
2. CN(C)S.O=COS; ΔE = 7.0 ± 0.6 kcal/mol, barrier 86.2 ± 0.6 kcal/mol

* * *

CN(CO)OC(N)NO
1. CN(O)CO.N/C=N\O; ΔE = 5.6 ± 0.6 kcal/mol, barrier 42.8 ± 0.6 kcal/mol
2. CN(O)CO.N/C=N/O; ΔE = 9.6 ± 0.6 kcal/mol, barrier 47.2 ± 0.6 kcal/mol
3. C=O.CNOC(N)NO; ΔE = 22.8 ± 0.6 kcal/mol, barrier 50.4 ± 0.6 kcal/mol
4. CN(O)CO.N=CNO; ΔE = 15.7 ± 0.6 kcal/mol, barrier 50.9 ± 0.6 kcal/mol
5. C=NCO.NC(O)NO; ΔE = -12.7 ± 0.6 kcal/mol, barrier 59.3 ± 0.6 kcal/mol
6. C/N=C\O.NC(O)NO; ΔE = -23.4 ± 0.6 kcal/mol, barrier 62.3 ± 0.6 kcal/mol

* * *

CNC(C)(N)/N=C\N
1. C/N=C(C)\N=C/N.N; ΔE = 8.7 ± 0.6 kcal/mol, barrier 54.9 ± 0.6 kcal/mol

* * *

C=CC1(CF)NC1=O
1. N=C1OCC=C1CF; ΔE = -34.3 ± 0.6 kcal/mol, barrier 35.4 ± 2.1 kcal/mol
2. C=CC(=N)CF.[C-]#[O+]; ΔE = -18.7 ± 0.6 kcal/mol, barrier 35.8 ± 0.6 kcal/mol
3. C/C=C(/CF)N=C=O; ΔE = -39.5 ± 0.6 kcal/mol, barrier 35.8 ± 0.6 kcal/mol
4. C=CC(CF)N=C=O; ΔE = -33.0 ± 0.6 kcal/mol, barrier 47.5 ± 0.6 kcal/mol
5. C=C=C(CF)C(=N)O; ΔE = -10.1 ± 0.6 kcal/mol, barrier 48.8 ± 0.6 kcal/mol
6. C=CC1(CF)N=C1O; ΔE = 7.7 ± 0.6 kcal/mol, barrier 71.5 ± 0.6 kcal/mol

* * *

C=C=CCON.CC(C)=NC=O
1. CC1(C)C/C(=C/CON)OC=N1; ΔE = -42.8 ± 0.9 kcal/mol, barrier 26.6 ± 0.8 kcal/mol

* * *

CC1(C)CC(O)=C(O)C1
1. CC1(C)C=C(O)C(O)=C1.[H][H]; ΔE = 31.6 ± 0.4 kcal/mol, barrier 70.7 ± 0.5 kcal/mol

* * *

O=C1C[C@@H](F)[C@@H]1CF
1. C=CF.O=C=CCF; ΔE = 27.4 ± 0.6 kcal/mol, barrier 53.4 ± 0.6 kcal/mol
2. C=C=O.F/C=C/CF; ΔE = 26.6 ± 0.6 kcal/mol, barrier 54.1 ± 0.6 kcal/mol
3. C=C1C(=O)CC1F.F; ΔE = 13.5 ± 0.6 kcal/mol, barrier 60.5 ± 0.6 kcal/mol
4. F.O=C1CC=C1CF; ΔE = 14.8 ± 0.6 kcal/mol, barrier 60.6 ± 0.6 kcal/mol
5. F.O=C1C=CC1CF; ΔE = 15.7 ± 0.6 kcal/mol, barrier 61.5 ± 0.6 kcal/mol
6. O=CCC(F)/C=C\F; ΔE = 4.3 ± 0.6 kcal/mol, barrier 75.7 ± 0.6 kcal/mol
7. OC1=C(CF)C(F)C1; ΔE = 10.0 ± 0.6 kcal/mol, barrier 80.1 ± 0.6 kcal/mol
8. CC(=O)/C(=C/F)CF; ΔE = -2.9 ± 0.6 kcal/mol, barrier 80.6 ± 0.6 kcal/mol
9. OC1=C[C@@H](F)[C@@H]1CF; ΔE = 11.6 ± 0.6 kcal/mol, barrier 82.0 ± 0.6 kcal/mol

* * *

C=N[C@@]1(C)O[SiH2][C@@H](Cl)C[C@@H]1C
1. CC1=[N+](C)[Si@H]([O-])[C@@H](Cl)C[C@@H]1C; ΔE = -12.3 ± 0.8 kcal/mol, barrier 59.5 ± 0.8 kcal/mol
2. C=CCC(Cl)[SiH2]O/C(C)=N/C; ΔE = 10.5 ± 0.8 kcal/mol, barrier 62.3 ± 0.8 kcal/mol
3. C=CCC(Cl)[SiH2]O/C(C)=N\C; ΔE = 13.9 ± 0.8 kcal/mol, barrier 76.4 ± 0.8 kcal/mol

* * *

C=C1N=C(SC)C1=C
1. C=C1N/C(=[S+]\[CH2-])C1=C; ΔE = 40.0 ± 0.6 kcal/mol, barrier 80.3 ± 2.1 kcal/mol
2. C#CC(=C)C(=N)SC; ΔE = 2.9 ± 0.6 kcal/mol, barrier 91.5 ± 0.7 kcal/mol
3. C#CC(=C)/N=C/SC; ΔE = 7.5 ± 0.6 kcal/mol, barrier 101.0 ± 0.7 kcal/mol